Calculated reactions, lowest barriers found (electronic energies, gas phase; reactants and products apart; machine-learned potential)

From CC(=N)C(O)(F)F

| product | barrier (kJ/mol) | reaction energy (kJ/mol) | kind |
|---|---|---|---|
| CC(=[NH2+])C([O-])(F)F | 77 ± 2 | 73 ± 2 | [1,4] hydrogen shift |
| CC(=N)C(=O)F.F | 202 ± 2 | 34 ± 2 | loss of hydrogen fluoride |
| CC=N.O=C(F)F | 433 ± 9 | 70 ± 2 |  |
| C.N#CC(O)(F)F | 441 ± 2 | 85 ± 2 | loss of methane |


From N#CC1=COCP1

| product | barrier (kJ/mol) | reaction energy (kJ/mol) | kind |
|---|---|---|---|
| C=[PH]=C(C#N)C=O | 166 ± 2 | 113 ± 2 | ring opening |
| N#C[C@H]1[C@H]2OCP12 | 237 ± 9 | 90 ± 2 |  |
| N#CC1=C[OH+]C[P-]1 | 271 ± 2 | 255 ± 2 | hydrogen shift |
| N#CC1=PCOC1 | 372 ± 9 | 18 ± 2 | [1,3] hydrogen shift |
| N#CC1=[PH]=COC1 | 374 ± 2 | 244 ± 9 | [1,4] hydrogen shift |


From CC1=C(Br)C=C(F)C1

| product | barrier (kJ/mol) | reaction energy (kJ/mol) | kind |
|---|---|---|---|
| CC1C=C(F)C=C1Br | 140 ± 2 | 7 ± 2 | [1,5] hydrogen shift |
| CC1=CC(F)C=C1Br | 153 ± 2 | 15 ± 2 | [1,5] hydrogen shift |
| C=C1CC(F)C=C1Br | 307 ± 2 | 0 ± 2 | [1,5] hydrogen shift |


From CC(=S)OC#N.CS/C(Cl)=C\O

| product | barrier (kJ/mol) | reaction energy (kJ/mol) | kind |
|---|---|---|---|
| CSC(Cl)(C=O)C(=N)OC(C)=S | 91 ± 4 | -110 ± 4 | addition |
| CS[C@](Cl)(C(C)=S)[C@@H](O)N=C=O | 143 ± 4 | -172 ± 4 |  |
| CS/C(Cl)=C\OC(=N)OC(C)=S | 198 ± 4 | -67 ± 4 | addition |
| CS[C@](Cl)(SC(C)=O)[C@@H](O)C#N | 209 ± 9 | -170 ± 4 |  |